Isomers, calculated energies in kcal/mol (gas phase, no zero-point energy; best shapes found; machine-learned potential, ±0.7 kcal/mol)

Cc1nccc(B(O)O)n1 < C=C1N=CCC(B(O)O)=N1 < OB(O)C1=CC=NC2CN12 < CC1=NC2(CC=N1)OB2O
0.0, 29.4, 49.0, 62.2